Calculated start, saddle point and product (gas phase, electronic energies; machine-learned potential, ±0.4 kcal/mol)

C=C(/C(C)=C\C)C(O)CO → C=C=C(C)CC.O=CCO

24
reactant, positions in Å
C -1.3 1.4 -0.0
C -0.3 0.5 -0.3
C -0.6 -0.9 -0.6
C -0.4 -1.4 -2.0
C -1.1 -1.8 0.3
C -1.4 -1.6 1.7
C 1.1 0.8 -0.2
O 1.8 -0.1 0.7
C 1.5 2.2 0.2
O 2.9 2.4 0.3
H -1.1 2.4 0.2
H -2.3 1.1 -0.1
H 0.7 -1.2 -2.3
H -0.6 -2.4 -2.2
H -1.0 -0.7 -2.7
H -1.3 -2.8 -0.0
H -1.1 -0.5 2.0
H -0.9 -2.3 2.4
H -2.5 -1.7 1.9
H 1.6 0.6 -1.2
H 1.5 -1.0 0.6
H 1.1 2.9 -0.5
H 1.0 2.4 1.2
H 3.2 1.6 0.8

24
transition state, 55.0 kcal/mol above the reactant
C -1.4 1.6 -0.6
C -0.6 0.5 -0.5
C -0.8 -0.9 -0.7
C -0.6 -1.4 -2.0
C -0.5 -1.7 0.5
C -1.0 -1.3 1.8
C 1.3 0.7 -0.2
O 1.8 -0.3 0.3
C 1.3 2.0 0.6
O 2.7 2.2 0.9
H -1.0 2.6 -0.5
H -2.5 1.5 -0.7
H 0.5 -1.4 -2.3
H -0.9 -2.5 -2.1
H -1.1 -0.8 -2.8
H -0.5 -2.8 0.2
H -0.8 -0.2 2.0
H -0.5 -1.9 2.6
H -2.1 -1.5 1.9
H 1.5 0.8 -1.3
H 0.7 -1.4 0.5
H 1.0 2.8 0.0
H 0.7 1.9 1.5
H 3.0 1.4 1.2

24
product, 21.1 kcal/mol relative to the reactant
C -2.2 1.2 -0.5
C -1.5 0.2 -0.5
C -0.8 -0.9 -0.5
C -0.4 -1.6 -1.8
C -0.3 -1.6 0.7
C -0.6 -0.8 2.0
C 1.7 1.0 -0.8
O 2.4 -0.0 -0.6
C 1.5 2.0 0.3
O 2.2 1.6 1.4
H -1.8 2.2 -0.6
H -3.3 1.2 -0.5
H 0.7 -1.7 -1.9
H -0.8 -2.7 -1.8
H -0.8 -1.1 -2.7
H -0.7 -2.6 0.8
H -0.1 0.2 2.0
H -0.2 -1.4 2.9
H -1.7 -0.7 2.1
H 1.2 1.2 -1.8
H 0.8 -1.7 0.6
H 1.9 3.0 -0.1
H 0.4 2.1 0.4
H 2.6 0.8 1.2

Changing bonds at start, saddle and product (Å; atoms numbered as listed): C2–C7 1.51, 1.93, 3.32; O8–H21 0.96, 1.51, 2.62; C5–H21 2.71, 1.19, 1.09